[R]C(N)(O)CNC(C)=O (loss of ammonia): calculated barriers for 6 substituents R (gas phase, electronic energies; products apart; lowest routes found; ±0.7 kcal/mol)

R = isopropenyl: C=C(C)C(N)(O)CNC(C)=O → C=C(C)C(=O)CNC(C)=O.N

| R | barrier relative to R = H (kcal/mol) | reaction energy (kcal/mol) |
|---|---|---|
| isopropenyl | -3.0 | 6.5 |
| fluoro | -2.2 | 10.0 |
| H | 0.0 | 13.5 |
| 4-aminophenyl | 2.0 | 6.0 |
| dihydroxyboryl | 3.9 | 11.1 |
| mercapto | 7.7 | 5.1 |
(R = H: 38.9 kcal/mol)